Computed reactions, easiest found (electronic energies, gas phase; products apart; machine-learned potential)

product, barrier, reaction energy (kcal/mol)

# C=CSC([SiH3])C=C
[SiH3]/C=C\CCC=S	28 ± 1	-3 ± 1
C=C[C-]([SiH3])/[S+]=C\C	48 ± 1	+20 ± 1
C=CC=[SiH2].CC=S	50 ± 1	+34 ± 1
C=CS[C@@H]1[SiH2][C@@H]1C	53 ± 1	+8 ± 1
C=CC1[SiH2][S+]1[CH-]C	56 ± 2	+44 ± 1

* * *

# C=CCS/C=C/CO
C=CCC(C=S)CO	30 ± 1	-3 ± 1
C=C[CH-]/[S+]=C\CCO	52 ± 1	+28 ± 1
C=C=C.OCCC=S	60 ± 1	+31 ± 1
OCC1CC=CSC1	62 ± 1	-24 ± 1
C=CCSC=C.C=O	74 ± 2	+19 ± 1
C=C=CSCC=C.O	81 ± 1	+22 ± 1

* * *

# C=CSC(C=C)c1ccc(C#N)cc1
N#Cc1ccc(/C=C\CCC=S)cc1	30 ± 1	-5 ± 1
C=C/C=C1\C=CC(C#N)=CC1CC=S	39 ± 1	+23 ± 1
C=CS/C(=C\C)c1ccc(C#N)cc1	80 ± 1	-6 ± 1